Lowest calculated barriers found (gas phase, no zero-point energy; reactants and products apart; closed-shell steps only; ±0.6 kcal/mol)

product, reaction energy, barrier (kcal/mol)

Reactions of FC(F)C1CN1.NO
NCC(NO)C(F)F	-29	61

* * *

Reactions of CC(=O)OC1CN1.NO
CC(=O)NO.OC1CN1	-2	34

* * *

Reactions of C=CC1CN1.NO
ONCCC1CN1	-22	42
C[C@@H](ON)[C@@H]1CN1	-19	52
C=CC(N)CON	-27	59

* * *

Reactions of N#Cc1ccc(C2CN2)cc1.NO
N=C(NO)c1ccc(C2CN2)cc1	-13	54

* * *

Reactions of C=C(C)C1CN1.NO
C[C@@H](CON)[C@H]1CN1	-15	54

* * *

Reactions of c1c[nH]cn1.c1ccc(C2CN2)cc1
C1=N[C@@H]2[C@H]3C=C[C@]([C@H]4CN4)(C=C3)[C@@H]2N1	17	42
C1=NC[C@@H](N2C[C@@H]2c2ccccc2)N1	-2	64